[4+2] cycloaddition, calculated (gas phase, electronic energies; relative to separate molecules; closed-shell steps only; ±0.8 kcal/mol)

reaction energy, barrier in kcal/mol
C=CC#N.C=CC=C>>N#CC1CC=CCC1  -44.7  19.3
C=P.N#C/C=C/Cl>>ClC1C=C=NPC1  -5.1  22.9
C=CC#N.c1ccncc1>>C=CC1=N[C@H]2C=C[C@@H]1C=N2  14.7  41.8
CP(C)/C=C\C#N.c1ccoc1>>CP(C)[C@H]1C=C=N[C@@H]2C=CO[C@@H]21  29.3  40.4
C/C=C\C#N.c1ccoc1>>C[C@H]1C=C=N[C@@H]2OC=C[C@H]12  32.2  50.9
C=CC#N.c1c[nH]cn1>>C=CC1=N[C@H]2C=N[C@@H]1N2  20.3  39.5
C=CC=C.N#C/C=C\S>>S/C=C\C1=NCC=CC1  -24.4  27.8
N#C/C=C/S.Nc1ccccc1>>N#C[C@H]1[C@H](S)[C@H]2C=C[C@@H]1C(N)=C2  2.0  33.3
C=CC=C.CN(C)/C=C/C#N>>CN(C)[C@H]1CC=CC[C@@H]1C#N  -32.4  26.5
C=C/C=C/OC.N#C/C=C\S>>C=C[C@H]1[C@H](S)C=C=N[C@@H]1OC  22.0  40.4
C/C=C/C#N.C=P>>CC1C=C=NPC1  -1.8  24.0
C=CC#N.Nc1ccccc1>>N#C[C@H]1C[C@H]2C=C[C@@H]1C=C2N  -0.6  29.7
C=CC=C.CC(=O)/C=C\C#N>>CC1(/C=C\C#N)CC=CCO1  -20.9  26.7
N#C/C=C\N.Oc1ccccc1>>N#C[C@H]1[C@@H]2C=C[C@@H](C(O)=C2)[C@H]1N  11.2  41.9
C#CC/C=C/C#N.c1ccncc1>>C#CC[C@H]1C=C=N[C@@H]2C=CN=C[C@@H]21  48.9  60.3